Calculated reactions (electronic energies, gas phase; relative to separate molecules; closed-shell steps only)

CN[C@@:1]1(F)[C@@](C)(S)[S:2]1>>C/[NH+]=[C:1](\F)C(C)(S)[S-:2]
broken C1–S2
Ea = 19 ± 1 kcal/mol

CN[C@]1(F)[S:1][C@:2]1(C)[SH:3]>>CNC(F)([SH:1])[C:2](C)=[S:3]
broken S1–C2, S3–H4; formed S1–H4
Ea = 33 ± 1 kcal/mol

CN[C@:1]1([F:2])[S:3][C@:4]1(C)S>>CN[C:1](=[S:3])[C:4](C)(S)[F:2]
broken C1–F2, S3–C4; formed F2–C4
Ea = 38 ± 1 kcal/mol

CN[C@]1(F)[S:1][C@@:2]1(S)[CH3:3]>>CNC(F)([SH:1])[C:2](S)=[CH2:3]
broken S1–C2, C3–H4; formed S1–H4
Ea = 46 ± 1 kcal/mol

C[C@]1(S)S[C@:2]1([NH:1]C)[F:3]>>CC1(S)S/[C:2]1=[N:1]/C.[FH:3]
broken N1–H4, C2–F3; formed F3–H4
Ea = 48 ± 1 kcal/mol

C=N[C:1]1(Br)C(CC)=C[O:2]1>>C=N/[C:1](Br)=C(\C=[O:2])CC
broken C1–O2
Ea = 20 ± 1 kcal/mol

C=N[C:1]1(Br)C(CC)=C[O:2]1>>C=N/[C:1](Br)=C(/C=[O:2])CC
broken C1–O2
Ea = 23 ± 1 kcal/mol

C=N[C:1]1([Br:2])O[CH:3]=C1CC>>C=N[C:1]1=C(CC)[CH:3]([Br:2])O1
broken C1–Br2; formed Br2–C3
Ea = 46 ± 2 kcal/mol

CCC1=[CH:4]O[C:3]1(Br)[N:2]=[CH2:1]>>CCC1=[C:3](Br)O[CH2:4]1.[CH:1]#[N:2]
broken C1–H5, N2–C3; formed C4–H5
Ea = 57 ± 1 kcal/mol

C=N[C:1]1(Br)[O:2][CH:3]=[C:4]1CC>>C=N[C:1](Br)=[O:2].CC[C:4]#[CH:3]
broken C1–C4, O2–C3
Ea = 61 ± 1 kcal/mol

CC(=S)/[N:1]=N/C1=C[C@@H:2]2C[C@H:3]12>>CC(=S)[N:1]1N=C2C=[CH:2]C[CH:3]21
broken C2–C3; formed N1–C3
Ea = 21 ± 1 kcal/mol

CC(=S)/N=N/C1=C[C@@H:1]2C[C@H:2]12>>CC(=S)/N=N/C1=[CH:2]C[CH:1]=C1
broken C1–C2
Ea = 23 ± 2 kcal/mol

CC(/N=N/[C:2]1=C[C@@H]2C[C@@H:3]21)=[S:1]>>C/C1=N/N=[C:2]=C[C@@H]2C[C@@H:3]2[S:1]1
broken C2–C3; formed S1–C3
Ea = 59 ± 2 kcal/mol

CC(=S)/[N:1]=N/C1=C[C@@H:2]2[CH2:3][C@H:4]12>>CC(=S)[NH:1]N=C1C=[CH:2][CH:3]=[CH:4]1
broken C2–C4, C3–H5; formed N1–H5
Ea = 73 ± 2 kcal/mol

CNCC(C[SiH3])=[C:2]=C=N[CH2:1]C>>CNC/C(C[SiH3])=[CH:2]\[C]/N=[CH:1]\C
broken C1–H3; formed C2–H3
Ea = 53 ± 1 kcal/mol

CC[N:1]=[C:2]=C=C(CNC)C[SiH3:3]>>CC[N:1]1[CH:2]=C=C(CNC)C[SiH2:3]1
broken Si3–H4; formed N1–Si3, C2–H4
Ea = 55 ± 1 kcal/mol

CNCC(C[SiH3])=[C:2]=C=N[CH2:1]C>>CNC/C(C[SiH3])=[CH:2]/[C]/N=[CH:1]\C
broken C1–H3; formed C2–H3
Ea = 56 ± 1 kcal/mol

CCN=[C:1]=[C:2]=C(C[SiH3])C[NH:3]C>>CC/N=[C:1]1/[CH:2]=C(C[SiH3])C[N:3]1C
broken N3–H4; formed C1–N3, C2–H4
Ea = 72 ± 1 kcal/mol

FC1([CH:2]=[O:1])NO1.N=CO[CH2:4]C=[CH2:3]>>N=CO/[CH:4]=C/[CH2:3][C@@H:2]([C@@]1(F)NO1)[OH:1]
broken C4–H5; formed O1–H5, C2–C3
Ea = 29 ± 1 kcal/mol

C=CC(=O)/[CH:1]=C(\C)[CH2:2][O:3][NH2:4]>>C=CC(=O)[CH2:1]C(C)=[CH2:2].[O:3]=[NH:4]
broken C2–O3, N4–H5; formed C1–H5
Ea = 47 ± 1 kcal/mol

NOC/C(=[CH:3]/C(=O)[CH:2]=[CH2:1])[CH3:4]>>NOCC([C@H:3]1C(=O)[C@H:2]1[CH3:1])=[CH2:4]
broken C4–H5; formed C1–H5, C2–C3
Ea = 55 ± 1 kcal/mol